[1,2] hydrogen shift: 12 computed examples (electronic energies, gas phase; closed-shell steps only; machine-learned potential, ±0.02 eV)

(barrier; eV)
PN1[CH-][N+]#CC1>>Pn1ccnc1  0.44
O=C1C=CCN=N1>>[O-]c1ccc[nH+]n1  1.86
C=C(SCF)C(S)N=O>>C=C(SCF)/C(S)=[NH+]\[O-]  2.05
ON1CCOC1(F)Cl>>[O-][NH+]1CCOC1(F)Cl  2.32
CCC(/N=N/S)C1=CC1>>CC/C(=[NH+]/[N-]S)C1=CC1  2.57
O=C(O)C(=O)CC1=CNS1>>O=C(O)C(=O)CC1[C]NS1  2.68
CN(O)C1=C[C]SC1O>>CN(O)C1=C=CSC1O  2.90
CN1CCNC=N1>>CN1CCN[C]N1  2.94
C=NC(C)C(C)C>>C=[NH+][C-](C)C(C)C  2.96
PN1[CH-][N+]#CC1>>PN1[C]N[C]C1  3.14
C=NC(C)C(C)C>>[CH]NC(C)C(C)C  3.60
COC(O)(CBr)c1ccccc1>>[CH2-][OH+]C(O)(CBr)c1ccccc1  4.08